Calculated reactions, lowest barriers found (electronic energies, gas phase; closed-shell steps only; ±0.8 kcal/mol)

# CN[C@]1(CCl)OCCN[C@@H]1C

| product | barrier (kcal/mol) | reaction energy (kcal/mol) |
|---|---|---|
| C/N=C(\CCl)C(C)NCCO | 56.8 | 11.1 |
| C=N[C@H](C)[C@](CCl)(NC)OC | 116.4 | 22.4 |